Isomers, calculated energies in kcal/mol (electronic energies, gas phase; best shapes found; ±0.7 kcal/mol)

C[C@]1(S)CCNO[C@H](N)O1 < CC(=S)CCNOC(N)O < CC(O)(S)CCNOC=N < CC(S)(CCNO)OC=N
0.0, 2.5, 6.0, 8.0

C=[PH]1CC(N)C(NC)CO1 < CN[C@@H](C)[C@H](N)CPC=O < CN[C@H]1COCPC[C@H]1N < C=PCOCC(CN)NC < CN[C@H]1COCP[CH-][C@H]1[NH3+]
0.0, 0.6, 0.8, 21.8, 55.7

CC(O)c1ccc(N)cc1 < CC(O)C1=CCC(=N)C=C1 < C[C@H](O)C1=C[C@@H]2N[C@@H]2C=C1
0.0, 27.3, 43.8

C=C1CCC(O)S1 < C=C1CCC(S)O1 < C#CCCC(O)S
0.0, 8.4, 33.1

O=C(NCBr)OCBr < O/C(=N/CBr)OCBr < C=NC(O)(Br)OCBr
0.0, 19.3, 32.5

O=C/N=C(\F)CCS < N=C(O)/C(F)=C/CS < O[C@]12N[C@@]1(F)CCS2 < O=C1NC1(F)CCS < OC1=NC1(F)CCS
0.0, 6.8, 19.0, 24.0, 29.4